Calculated relative energies of isomers, eV (gas phase, no zero-point energy; best shapes found; ±0.03 eV)

CC1=N[C@]2(C)CS[C@H]1N2  0.00
CSC/C(C)=[NH+]/[CH-]C#N  1.63
CSC/C(C)=[NH+]\[CH-]C#N  1.66
[CH2-][S+]1CC2(C)N=CC1N2  2.56
CSCC1(C)N=C=CN1  3.13

---

CCBOC(C)(O)ON=O  0.00
C[BH-](C)OC(=[OH+])C[N+](=O)[O-]  1.15
C[BH-](C)O/C(O)=C/[N+](=O)O  1.53